Calculated reactions, lowest barriers found (gas phase, no zero-point energy; reactants and products apart; ±0.8 kcal/mol)

Reactant: C=C=NC(=N)Cl.C=CNC(F)F
Product: C=C=NC(=N)N(C=C)C(F)F.Cl
Barrier: 36.4 kcal/mol
Reaction energy: -7.1 kcal/mol

Reactant: C=C=NC(=N)Cl.C=CNC(F)F
Product: N=C(Cl)/N=C\CC/C=N/C(F)F
Barrier: 39.4 kcal/mol
Reaction energy: -35.1 kcal/mol

Reactant: C=C=NC(=N)Cl.C=CNC(F)F
Product: C=C1N=C(Cl)NCC1NC(F)F
Barrier: 42.2 kcal/mol
Reaction energy: -50.5 kcal/mol

* * *

Reactant: C/N=C(/F)C#N.NC(=O)C1NO1
Product: C/N=C(/F)C(=N)OC(=N)C1NO1
Barrier: 31.3 kcal/mol
Reaction energy: 8.9 kcal/mol